Calculated reaction energies (electronic energies, gas phase; products apart; machine-learned potential, ±0.6 kcal/mol)

C=C(C)CC(O)(O)c1ccc(C#N)cc1
→ C=C(C)CC(=O)c1ccc(C#N)cc1.O: reaction energy 9 kcal/mol
→ C=C(C)C.N#Cc1ccc(C(=O)O)cc1: reaction energy -1 kcal/mol

C/C(Br)=C(/F)C1PC1=O
→ C/C(Br)=C(/F)C=P.[C-]#[O+]: reaction energy -12 kcal/mol
→ CC1(Br)OC(=P)C=C1F: reaction energy -20 kcal/mol
→ CC1(Br)PC(=O)C=C1F: reaction energy -36 kcal/mol
→ C/C(Br)=C(/F)CP=C=O: reaction energy -22 kcal/mol
→ C/C(Br)=C(/F)C(P)=C=O: reaction energy -12 kcal/mol
→ CC1(Br)C(=O)PC=C1F: reaction energy -33 kcal/mol
→ C=C(Br)/C(F)=C/C(=O)P: reaction energy -11 kcal/mol
→ C/C(Br)=C(/F)C1P=C1O: reaction energy 2 kcal/mol